Lowest calculated barriers found (gas phase, electronic energies; products apart; closed-shell steps only)

# COC(=C=NSSC)C(C)C

| product | barrier (kcal/mol) | reaction energy (kcal/mol) |
|---|---|---|
| C=S.CO/C(=C/N=S)C(C)C | 43.9 ± 0.8 | 29.4 ± 2.1 |
| C=O.CSSNC#CC(C)C | 60.4 ± 0.8 | 21.1 ± 0.8 |
| CSS/N=C(\C)C(=O)C(C)C | 62.9 ± 2.1 | -40.1 ± 0.8 |
| C=CC.COC#CNSSC | 67.3 ± 0.8 | 46.6 ± 0.8 |
| C=S.COC(=C=NS)C(C)C | 78.2 ± 0.8 | 35.6 ± 0.8 |

* * *

# CC(=S)C(=S)OC(C)O

| product | barrier (kcal/mol) | reaction energy (kcal/mol) |
|---|---|---|
| CC(=S)C(=O)S.CC=O | 20.4 ± 0.6 | 10.2 ± 0.6 |
| C[C@@H]1OC(=S)[C@@](C)(S)O1 | 35.6 ± 0.7 | -8.6 ± 0.7 |
| C=C(S)C(=S)OC(C)O | 62.5 ± 0.7 | 4.7 ± 0.6 |

* * *

# C=C(C)C(S)(CC)C(=C)OC

| product | barrier (kcal/mol) | reaction energy (kcal/mol) |
|---|---|---|
| C=C(OC)C1(CC)SC1(C)C | 56.1 ± 2.1 | -7.4 ± 0.8 |
| C=C(OC)C(=S)CC.C=CC | 84.3 ± 0.8 | 19.2 ± 0.8 |

* * *

# C=C(C#N)N1OC[C@@H](C)[C@@H]1N

| product | barrier (kcal/mol) | reaction energy (kcal/mol) |
|---|---|---|
| C=C(C#N)NOCC(C)C=N | 52.7 ± 0.8 | 14.7 ± 0.8 |

* * *

# [BH3-][S+]=C=NCP(C)C

| product | barrier (kcal/mol) | reaction energy (kcal/mol) |
|---|---|---|
| C=PC.[BH3-]/[S+]=C/N=C | 56.0 ± 0.6 | 47.7 ± 0.6 |

* * *

# CN/C(O)=C\F

| product | barrier (kcal/mol) | reaction energy (kcal/mol) |
|---|---|---|
| C[NH2+]/C([O-])=C\F | 36.6 ± 0.4 | 17.3 ± 0.4 |
| CNC(=O)CF | 38.8 ± 0.4 | -30.2 ± 0.4 |
| CN=C=CF.O | 67.1 ± 0.4 | 26.4 ± 0.4 |